Calculated reaction energies (gas phase, electronic energies; reactants and products apart; closed-shell steps only; ±0.03 eV)

Reactions of CC1(C)CCCN1C=N
* C=C(C)CCC/N=C/N, ΔE 0.65 eV
* C#N.CC1(C)CCCN1, ΔE 0.83 eV
* CC(C)=CCC/N=C\N, ΔE 0.68 eV
* C=CCC(C)(C)/N=C\N, ΔE 0.84 eV
* CC1(C)C[CH-]C[NH+]1C=N, ΔE 3.78 eV

Reactions of CCC1=C(O)CC(S)C1
* CC[C@H]1C[C@H]2C[C@]1(O)S2, ΔE 0.30 eV
* CC[C@H]1C[C@@H](S)CC1=O, ΔE -0.45 eV
* C.C=C1CC(S)CC1=O, ΔE 0.41 eV
* CC/C(CC=S)=C(/C)O, ΔE 0.67 eV
* CCC(=C=O)CC(C)S, ΔE 0.51 eV

Reactions of CC/C=C\N.NNC1NO1
* CCC[C@H](N)N(N)[C@H]1NO1, ΔE -0.72 eV

Reactions of CC#CC(F)Cl.ClC1C=COC1
* CC(=C=C(F)Cl)[C@H]1COC[C@@H]1Cl, ΔE -0.75 eV
* C=C=C([C@H](F)Cl)[C@H]1COC[C@@H]1Cl, ΔE -0.96 eV
* C=C=C([C@@H](F)Cl)[C@H]1COC[C@H]1Cl, ΔE -0.97 eV
* C/C=C(\[C@H](F)Cl)[C@@H]1C=C(Cl)CO1, ΔE -1.51 eV

Reactions of O=C=C(Cl)C1=NCCN1
* O=C1C(Cl)=C2NCCN12, ΔE 0.52 eV
* Cl.O=C=C=C1N=CCN1, ΔE 0.64 eV
* O=C/C(Cl)=C1\N=CCN1, ΔE -0.45 eV
* C/C=N\C(=N)C(Cl)=C=O, ΔE 0.37 eV

Reactions of CC=C=NC.C[C@]12CC[C@H]1N2
* C/N=C1/C[C@H]2N[C@@]2(C)C[C@@H]1C, ΔE -2.48 eV